Hydrogen shift, calculated barrier and reaction energy (gas phase, no zero-point energy; closed-shell steps only)

barrier, reaction energy in kcal/mol
FC1=C(Br)SCCCN1 | FC1=C(Br)[SH+]CCC[N-]1 | 52.9 ± 0.6 | 42.3 ± 0.7
O=C1CCSC1/N=C(/F)Cl | [O-]C1=CC[SH+]C1/N=C(/F)Cl | 64.7 ± 0.7 | 57.3 ± 0.7
C/N=C1\NC[C@@H](PC)[C@@H]1C | C/N=C1\[NH2+]C[C-](PC)C1C | 84.8 ± 0.7 | 78.9 ± 0.7
O=C(CCO)Cc1ccc(Cl)cc1 | O=C(/C=C1/C=CC(Cl)=CC1)CCO | 94.1 ± 0.9 | 27.7 ± 0.9
Nc1ccc(CC(=O)CCO)cc1 | N=C1C=CC(CC(=O)CCO)=CC1 | 84.5 ± 0.9 | 31.0 ± 0.9
CSCC(=O)CC(O)c1ccc(N)cc1 | CSCC(=O)CC(O)C1=CCC(=N)C=C1 | 85.5 ± 1.1 | 30.3 ± 1.1
CC1(F)OCCC1=S | CC1(F)[OH+]CC=C1[S-] | 71.8 ± 0.6 | 55.4 ± 0.6
FC1=C(Br)SCCCN1 | FC1=[NH+][CH-]CCSC1Br | 55.2 ± 0.6 | 30.7 ± 0.6
P[C@@]12CN[C@@H]1C2 | P[C@]12[CH-][C@H]1[NH2+]C2 | 68.6 ± 0.4 | 58.0 ± 0.4
CCN(CC)C1CBO1 | CC[N+](CC)=C1C[BH2-]O1 | 53.2 ± 0.6 | 3.8 ± 0.6
O[C@]12CN[C@H](C1)C2 | O[C@@]12[CH-][C@@H](C1)[NH2+]C2 | 73.8 ± 0.5 | 67.7 ± 0.5
COC(=O)C1COCCN1 | COC(=O)C1CO[CH-]C[NH2+]1 | 83.7 ± 0.7 | 70.5 ± 0.7